Lowest calculated barriers found (gas phase, electronic energies; relative to separate molecules; products apart, ions in contact)

Reactions of C=C(C)CBr.C=[N+](C)[O-]
* CN1CCC(C)(CBr)O1, barrier 63 ± 3 kJ/mol; energy change -140 ± 3 kJ/mol  ([3+2] cycloaddition)
* C=C(C)CON(C)CBr, barrier 118 ± 3 kJ/mol; energy change -60 ± 3 kJ/mol
* C=C(CBr)CCN(C)O, barrier 173 ± 3 kJ/mol; energy change -76 ± 3 kJ/mol  (addition)
* C=C(C)C(Br)CN(C)O, barrier 180 ± 3 kJ/mol; energy change -86 ± 3 kJ/mol  (addition)
* C=NC.CC1(CBr)CO1, barrier 200 ± 3 kJ/mol; energy change -82 ± 3 kJ/mol

---

Reactions of C#CCBr.O=[O+][O-]
* BrCC1=COOO1, barrier 31 ± 3 kJ/mol; energy change -267 ± 3 kJ/mol  ([3+2] cycloaddition)
* C#CC(Br)OOO, barrier 95 ± 9 kJ/mol; energy change -174 ± 2 kJ/mol  (addition)

---

Reactions of CN(C)CBr.O=[O+][O-]
* CN(CBr)COOO, barrier 59 ± 4 kJ/mol; energy change -187 ± 4 kJ/mol  (addition)
* C[N+](C)=CBr.[O-]OO, barrier 92 ± 9 kJ/mol; energy change 60 ± 10 kJ/mol  (hydrogen transfer between molecules)